Isomers, calculated energies in kJ/mol (gas phase, no zero-point energy; best shapes found; ±3 kJ/mol)

isomer,energy
CC1=N[C@]2(C)O[C@]2(C)O1,0
C=C1OC(C)=NC(C)O1,11
C=C1NC(C)OC(=C)O1,81